Lowest calculated barriers found (gas phase, no zero-point energy; products apart; from a machine-learned potential)

# CC1=NC2(Cl)ON=C2CC1

| product | reaction energy (kJ/mol) | barrier (kJ/mol) |
|---|---|---|
| C/C(CCC#N)=N/C(=O)Cl | -263 ± 3 | 127 ± 9 |
| CC1=NC(Cl)=C(N=O)CC1 | -23 ± 9 | 128 ± 3 |
| CC1=CCC2=NOC2=N1.Cl | +73 ± 3 | 160 ± 3 |
| C[C@]12CC[C@@]1(N=O)C(Cl)=N2 | +113 ± 3 | 213 ± 9 |
| C=C1CCC2=NOC2(Cl)N1 | +10 ± 3 | 283 ± 3 |